Easiest reactions found, calculated (gas phase, electronic energies; products apart; closed-shell steps only; ±0.7 kcal/mol)

**OCC/C=C/CC(F)(F)F**
* C=CCCC(F)(F)F.C=O, barrier 48.4 kcal/mol   reaction energy 20.9 kcal/mol  (loss of formaldehyde)
* C=C/C=C/CC(F)(F)F.O, barrier 69.5 kcal/mol   reaction energy 9.1 kcal/mol  (loss of water)
* FC(F)(F)CCC1CCO1, barrier 71.0 kcal/mol   reaction energy 8.0 kcal/mol
* FC(F)(F)CC1CCCO1, barrier 75.9 kcal/mol   reaction energy -9.1 kcal/mol
* C/C=C/CC(F)(F)F.C=O, barrier 94.3 kcal/mol   reaction energy 19.0 kcal/mol  (loss of formaldehyde)
* OCC[C@@H](F)[C@H]1CC1(F)F, barrier 97.8 kcal/mol   reaction energy 25.6 kcal/mol


**CC/C=C/CN(C)C**
* C=CCCC.C=NC, barrier 58.8 kcal/mol   reaction energy 16.0 kcal/mol
* CCCC1CN(C)C1, barrier 100.1 kcal/mol   reaction energy 1.9 kcal/mol
* CCC1CCN(C)C1, barrier 104.4 kcal/mol   reaction energy -17.4 kcal/mol


**N#C/C=C/Cc1cccs1**
* N#C[C@@H]1C[C@@H]1c1cccs1, barrier 60.1 kcal/mol   reaction energy 7.0 kcal/mol
* C1=C[C@@H]2C[C@@]23SC=C[C@H]3N=1, barrier 74.2 kcal/mol   reaction energy 66.2 kcal/mol
* N#CC/C=C/c1cccs1, barrier 77.0 kcal/mol   reaction energy -2.3 kcal/mol  ([1,3] hydrogen shift)
* N#C/C=C/C=C1\C=CCS1, barrier 95.9 kcal/mol   reaction energy 8.9 kcal/mol  ([1,5] hydrogen shift)
* N=C=C=CCc1cccs1, barrier 109.6 kcal/mol   reaction energy 39.5 kcal/mol


**NC(=O)/C=C/C[N+](=O)[O-]**
* C=CC(ON=O)C(N)=O, barrier 42.8 kcal/mol   reaction energy 2.5 kcal/mol  ([2,3] sigmatropic shift)
* C=C=CC(N)=O.O=NO, barrier 61.7 kcal/mol   reaction energy 27.5 kcal/mol
* NC(=O)/C=C/CON=O, barrier 62.4 kcal/mol   reaction energy 1.1 kcal/mol  ([1,2] shift of a group)